Calculated reactions (electronic energies, gas phase; relative to separate molecules; closed-shell steps only; machine-learned potential)

From CCCC(O)C=S

| product | barrier (kcal/mol) | kind |
|---|---|---|
| C=CC.O/C=C/S | 50.4 ± 0.5 | loss of propene |
| CCC/C(O)=C\S | 61.8 ± 0.5 | [1,3] hydrogen shift |
| O[C@@H]1CCC[C@H]1S | 62.5 ± 0.5 |  |
| CC/C=C/C=S.O | 72.8 ± 0.5 | loss of water |
| CCCC=C=S.O | 76.6 ± 0.5 | loss of water |
| CCCC1OC1=S.[H][H] | 90.1 ± 0.5 | loss of hydrogen |
| CCC.O=CC=S | 97.5 ± 0.5 |  |

From COC1=C(S)[SiH](O)CC=C1C

| product | barrier (kcal/mol) | kind |
|---|---|---|
| COC1=C(C)C=C[Si@@H](O)[C@H]1S | 42.1 ± 0.8 | [1,5] hydrogen shift |
| COC1=C(C)CC[Si](O)=C1S | 45.8 ± 0.8 | [1,5] hydrogen shift |
| CO[C@@H]1C(=S)[Si@@H](O)CC=C1C | 76.8 ± 0.8 |  |

From CC(C)=NO.CCC(=S)SN

| product | barrier (kcal/mol) | kind |
|---|---|---|
| CCC(SN)SC(C)(C)N=O | 39.1 ± 0.8 | addition |
| CCC(S)(SN)C(C)(C)N=O | 39.2 ± 0.8 | addition |
| CCC(=S)ON=C(C)C.NS | 45.8 ± 0.8 |  |
| CCC(SN)SON=C(C)C | 62.0 ± 0.8 | addition |

From CC(=S)[C@@](C)(ONO)[C@H](C)O

| product | barrier (kcal/mol) | kind |
|---|---|---|
| C/C(S)=C(/C)ONO.CC=O | 37.4 ± 0.8 | loss of acetaldehyde |
| CC(=S)[C@@](C)(O)[C@H](C)O.N=O | 44.2 ± 0.8 |  |
| C.C[C@H](O)[C@]1(C)ONOC1=S | 87.1 ± 0.8 | loss of methane |

From C=NC(N)([SiH2]F)SSC

| product | barrier (kcal/mol) | kind |
|---|---|---|
| C=N[C@@H](N)[Si@@H](F)SSC | 42.6 ± 0.6 |  |
| C=N.CSSC(=N)[SiH2]F | 52.5 ± 0.6 |  |
| C=NC(=N)[SiH2]F.CSS | 53.7 ± 0.6 |  |
| C=NC(N)(S)[SiH2]F.C=S | 71.7 ± 0.6 |  |

From CCP(Cl)SN.NC/C(Cl)=C/O

| product | barrier (kcal/mol) | kind |
|---|---|---|
| CCP(Cl)SN[C@@H](O)[C@H](Cl)CN | 58.2 ± 0.8 | addition |

From C=C(N)C=O.NC/N=C(\S)Cl

| product | barrier (kcal/mol) | kind |
|---|---|---|
| C=C(N)C(O)N(CN)C(=S)Cl | 23.2 ± 0.8 | addition |
| C=C(N)C(O)S/C(Cl)=N\CN | 28.5 ± 0.8 | addition |
| C=C(N)C(O)NC/N=C(\S)Cl | 29.8 ± 0.8 | addition |
| NCN(CC(N)C=O)C(=S)Cl | 38.6 ± 0.8 | addition |
| N=C(C=O)CC(S)(Cl)NCN | 40.6 ± 0.8 | addition |

From CC/C(F)=N/C.CCC(S)CC

| product | barrier (kcal/mol) | kind |
|---|---|---|
| CCC(CC)SC(F)(CC)NC | 32.0 ± 0.8 | addition |
| CCC(CC)SN(C)C(F)CC | 82.7 ± 0.8 | addition |

From C/C=C(\C)C(C)(F)ON

| product | barrier (kcal/mol) | kind |
|---|---|---|
| CC/C(C)=C(\C)F.N=O | 52.2 ± 0.7 |  |
| C[C@@H]1NO[C@](C)(F)[C@H]1C | 68.7 ± 2.1 |  |
| C[C@@H]1NO[C@@](C)(F)[C@H]1C | 89.8 ± 0.7 |  |

From ClC#CC#CC1=CCS1

| product | barrier (kcal/mol) | kind |
|---|---|---|
| C=CC(=S)C#CC#CCl | 28.2 ± 0.6 | ring opening |
| ClC1=C=C=C=C2SCC12 | 66.4 ± 0.6 | ring closure (ring of 6) |
| ClC1=C=C=C=C=CCS1 | 73.5 ± 0.6 | [1,5] shift of a group |

From NC(S)CCF.O=C(Br)C#CO

| product | barrier (kcal/mol) | kind |
|---|---|---|
| Br.NC(CCF)SC(=O)C#CO | 28.6 ± 0.9 |  |
| OC#C[C@@](O)(Br)N[C@@H](S)CCF | 35.1 ± 0.9 | addition |
| N[C@@H](CCF)S[C@@](O)(Br)C#CO | 42.3 ± 0.9 | addition |

From NC1=C2C[C@@](Br)(C1)S[C@@H]2S

| product | barrier (kcal/mol) | kind |
|---|---|---|
| N[C@]12C[C@](Br)(C/C1=C\S)S2 | 10.8 ± 0.7 | [1,3] shift of a group |
| NC1=CCC(Br)(SC=S)C1 | 33.2 ± 0.7 |  |
| N=C1C[C@]2(Br)C[C@H]1[C@@H](S)S2 | 35.2 ± 0.7 | [1,3] hydrogen shift |